Calculated reactions (electronic energies, gas phase; reactants and products apart; machine-learned potential, ±0.6 kcal/mol)

reactant: CC[C@H]1[C@H](F)[NH:2]1.O/C=C(/Br)C#[CH:1]
product: CCC1C(F)[NH+:2]1/[CH:1]=[C-]\C(Br)=C/O
bonds: formed C1–N2
reaction energy: 30.2 kcal/mol
barrier: 30.8 kcal/mol

reactant: FOC(=[NH:1])[NH:2][CH2:3][OH:4]
product: FOC([NH2:1])=[NH:2].[CH2:3]=[O:4]
bonds: broken N2–C3, O4–H5; formed N1–H5
reaction energy: 20.4 kcal/mol
barrier: 26.0 kcal/mol

reactant: OC[NH:2]C(OF)=[NH:1]
product: OC/[N:2]=C(\OF)[NH2:1]
bonds: broken N2–H3; formed N1–H3
reaction energy: 5.9 kcal/mol
barrier: 54.4 kcal/mol

reactant: N=C(OF)[NH:1][CH2:2][OH:3]
product: N=C(OF)[N:1]=[CH2:2].[OH2:3]
bonds: broken N1–H4, C2–O3; formed O3–H4
reaction energy: 21.8 kcal/mol
barrier: 64.1 kcal/mol

reactant: C#CC(=N)CO[CH:1]([OH:2])[Cl:3]
product: C#CC(=N)CO[CH:1]=[O:2].[ClH:3]
bonds: broken C1–Cl3, O2–H4; formed Cl3–H4
reaction energy: -4.2 kcal/mol
barrier: 21.4 kcal/mol

reactant: C#CC(=N)C[O:1][CH:2](Cl)[OH:3]
product: C#CC(=N)C[OH:1].Cl[CH:2]=[O:3]
bonds: broken O1–C2, O3–H4; formed O1–H4
reaction energy: 5.1 kcal/mol
barrier: 47.0 kcal/mol

reactant: C#CC(=[NH:1])[CH2:2]OC(O)Cl
product: C#C/C([NH2:1])=[CH:2]\OC(O)Cl
bonds: broken C2–H3; formed N1–H3
reaction energy: 1.9 kcal/mol
barrier: 69.0 kcal/mol

reactant: C#[C:1][C:2](=N)COC(Cl)[OH:3]
product: C#[CH:1].N=[C:2]1COC(Cl)[O:3]1
bonds: broken C1–C2, O3–H4; formed C1–H4, C2–O3
reaction energy: 6.1 kcal/mol
barrier: 72.8 kcal/mol